Loss of carbon dioxide, calculated (gas phase, no zero-point energy; products apart; closed-shell steps only; ±0.7 kcal/mol)

(reaction energy; kcal/mol)
CP(C)C1CN1CC(=O)O>>CN1CC1P(C)C.O=C=O  -4.7
C=C(C)NOC(=O)NSCS>>CC(=N)CNSCS.O=C=O  -40.6
O=C(O)CN1CC1C1CCC1>>CN1CC1C1CCC1.O=C=O  -6.0
O=C(O)N1CC1>>C1CN1.O=C=O  -2.2
C=CC1CN1C(=O)O>>C=CC1CN1.O=C=O  -2.9
CP(C)N1CC1CC(=O)O>>CC1CN1P(C)C.O=C=O  -4.2